Calculated relative energies of isomers, kcal/mol (gas phase, no zero-point energy; best shapes found; ±0.6 kcal/mol)

C/C=C/C=N\CC(N)=O < CC1=CC=NCC1(N)O < C[C@@H]1C=CN=C[C@@]1(N)O < C[C@@]12CC=NC[C@]1(N)O2 < C/N=C\C=C(\C)C(=N)O < C[C@@]12C[C@@H]1N=C[C@]2(N)O < CC1=C[CH-][NH+]=CC1(N)O < CC1=C(O)CN(N)C=C1
0.0, 5.4, 9.4, 16.4, 17.8, 18.7, 23.7, 32.0

---

CCC[NH+]1CCC1(C)C < C=[N+](CCC)C(C)(C)C < C=[N+](CCC)CC(C)C
0.0, 2.2, 5.2

---

N/C(F)=N/OC(=O)Cl < NC1=NOC(F)(Cl)O1 < N=C(F)NOC(=O)Cl
0.0, 0.6, 4.1

---

CC(=O)C(O)C(N)=O < C/C(O)=C(\O)C(N)=O < CC(=O)/C(O)=C(/N)O < C/C(O)=C(/O)C(=N)O < CC(=O)/C(O)=C(/[NH3+])[O-] < C/C(O)=C(/[O-])C(=[NH2+])O < C/C([O-])=C(/O)C(=N)[OH2+]
0.0, 4.4, 10.9, 21.8, 34.0, 34.1, 81.3